Computed reactions and their energies (electronic energies, gas phase; products apart; from a machine-learned potential, ±0.5 kcal/mol)

Start: CO/C(S)=C(\C)Br
→ CC(Br)=C=S.CO: reaction energy +20.1 kcal/mol
→ COC(=S)C(C)Br: reaction energy -17.4 kcal/mol
→ Br.COC(C)=C=S: reaction energy +22.8 kcal/mol
→ Br.C=C=C(S)OC: reaction energy +33.7 kcal/mol

Start: N[C@@H]1CS[C@H](O)C1
→ NC(CS)CC=O: reaction energy +9.2 kcal/mol
→ NC1C=CSC1.O: reaction energy +13.0 kcal/mol
→ NC(/C=C/O)CS: reaction energy +18.4 kcal/mol
→ NC(CO)CC=S: reaction energy +19.5 kcal/mol
→ CC(O)SCC=N: reaction energy +13.8 kcal/mol
→ CSC(O)CC=N: reaction energy +13.4 kcal/mol

Start: C=CO[C@@H](N=N)[C@H](C)ONC
→ CNOC(C)/C=N/NCC=O: reaction energy -14.8 kcal/mol
→ CNOC(C)/C=N\NCC=O: reaction energy -16.2 kcal/mol
→ C=CO/C=N\N.C=CONC: reaction energy +15.5 kcal/mol
→ C=C=O.CNOC(C)/C=N\N: reaction energy -0.6 kcal/mol
→ CNO[C@@H](C)[C@@H]1N=N[C@H](C)O1: reaction energy -28.2 kcal/mol

Start: C=C1O[C@@H](C)[C@H]1CCN
→ C/C=C\CCN.C=C=O: reaction energy +9.8 kcal/mol
→ C=CO/C(C)=C/CCN: reaction energy +2.3 kcal/mol
→ C=C=CCCN.CC=O: reaction energy +22.6 kcal/mol
→ C=C=C(CCN)C(C)O: reaction energy +4.5 kcal/mol